Reactions found by calculation (electronic energies, gas phase; relative to the pair in contact; products in contact)

reactant: C[S-:2].N#C[CH2:1]S
product: C[SH:2].N#C[CH-:1]S
bonds: broken C1–H3; formed H3–S2
barrier: 39 ± 2 kJ/mol
reaction energy: 36 ± 2 kJ/mol

reactant: C[S-:4].N#[C:2][CH2:1][SH:3]
product: C[S:4][CH2:1][S-:3].N#[CH:2]
bonds: broken C1–C2, S3–H5; formed C1–S4, C2–H5
barrier: 155 ± 2 kJ/mol
reaction energy: -35 ± 2 kJ/mol

reactant: C[S-:3].N#C[CH2:1][SH:2]
product: C[S:3][CH2:1]C#N.[SH-:2]
bonds: broken C1–S2; formed C1–S3
barrier: 210 ± 9 kJ/mol
reaction energy: -49 ± 2 kJ/mol

reactant: FCC1C[NH2+:1]1.[NH3:2]
product: FCC1C[NH:1]1.[NH4+:2]
bonds: broken N1–H3; formed N2–H3
barrier: 47 ± 2 kJ/mol
reaction energy: 22 ± 2 kJ/mol

reactant: C=C[CH2:1][C:2]#N.[O-]N=[O:3]
product: C=C[CH2:1][O:3]N=O.N#[C-:2]
bonds: broken C1–C2; formed C1–O3
barrier: 202 ± 3 kJ/mol
reaction energy: 125 ± 2 kJ/mol